[1,5] hydrogen shift, calculated (gas phase, no zero-point energy; closed-shell steps only; from a machine-learned potential, ±2 kJ/mol)

(reaction energy; kJ/mol)
C=C/C(C=S)=C/NC | C=CC(=C/S)/C=N/C | 30
CC(=N)OC(=S)C(C)C | CC(=[NH2+])OC([S-])=C(C)C | 68
CC1=C(Cl)C(O)=CC1 | CC1C=CC(O)=C1Cl | 9
C=C/C=C(\N)CC | C/C=C\C(=N)CC | 2
CC1=C(Cl)C(O)=CC1 | C=C1CCC(O)=C1Cl | -3
CC1=C(C=O)C(S)OC=N1 | CC1=NCOC(S)=C1C=O | -6
C=C=C(N)C#CCS | C=CC(N)=C=C=CS | -56